Calculated reaction energies (electronic energies, gas phase; relative to separate molecules; from a machine-learned potential)

Reactant: C=C(OCF)/C(=N\O)NC
Product: CN/C(N=O)=C(/C)OCF
Reaction energy: 47 ± 3 kJ/mol

Reactant: C=C(OCF)/C(=N\O)NC
Product: C=C(OCF)/C(N[O-])=[NH+]/C
Reaction energy: 43 ± 3 kJ/mol

Reactant: C=C(OCF)/C(=N\O)NC
Product: CNC1=C(OCF)CN1O
Reaction energy: 97 ± 3 kJ/mol

* * *

Reactant: C1NOO1.O=C1[SiH2]CS1
Product: C=[S+]C(=O)[SiH2]ONC[O-]
Reaction energy: -129 ± 9 kJ/mol